Calculated reactions, lowest barriers found (gas phase, electronic energies; reactants and products apart)

# C=C(F)N(C)O.FC1(F)C=CC1

| product | barrier (kcal/mol) | reaction energy (kcal/mol) | kind |
|---|---|---|---|
| CN(O)[C@](C)(F)[C@H]1C=CC1(F)F | 40.7 ± 0.8 | -28.6 ± 0.8 | addition |
| C[C@H]1CC(F)(F)[C@H]1C/C(F)=N\O | 67.2 ± 2.2 | -49.3 ± 0.8 |  |


# C=C[C@H](O)[C@@H](N)CS

| product | barrier (kcal/mol) | reaction energy (kcal/mol) | kind |
|---|---|---|---|
| C[C@@H]1SC[C@H](N)[C@H]1O | 51.0 ± 2.1 | -20.6 ± 0.6 |  |
| C/C=C/O.N=CCS | 53.2 ± 0.6 | +18.6 ± 0.6 |  |
| C[C@H]1O[C@@H]1[C@@H](N)CS | 75.5 ± 0.6 | +8.7 ± 0.6 |  |
| C=C/C=C(/N)CS.O | 77.1 ± 0.6 | +4.8 ± 0.6 | loss of water |
| C=CC(O)C(=C)N.S | 77.6 ± 0.6 | +17.2 ± 0.6 | loss of hydrogen sulfide |
| C=C=CC(N)CS.O | 83.4 ± 0.6 | +25.5 ± 0.6 | loss of water |
| C[C@@H]1N[C@@H](CS)[C@H]1O | 93.5 ± 0.6 | +6.8 ± 0.6 |  |